Lowest calculated barriers found (gas phase, no zero-point energy; relative to separate molecules; closed-shell steps only)

From C#CCCC(N)=O.C=P(C)(C)C

| product | reaction energy (kJ/mol) | barrier (kJ/mol) | kind |
|---|---|---|---|
| C#CCCC(=N)OP(C)(C)(C)C | -63 ± 4 | 16 ± 4 | addition |

From N#CCCC(N)=O.O=[N+]([O-])O

| product | reaction energy (kJ/mol) | barrier (kJ/mol) | kind |
|---|---|---|---|
| NC(=O)CCC1=NON(O)O1 | 104 ± 3 | 197 ± 3 | [3+2] cycloaddition |
| N#CC(CC(N)=O)ON(O)O | 20 ± 3 | 249 ± 9 | addition |